Lowest calculated barriers found (gas phase, electronic energies; reactants and products apart; machine-learned potential, ±2 kJ/mol)

# CP(C)CC(N)=O.F
→ CP(C)CC(N)(O)F: activation energy 97 kJ/mol, ΔE = 6 kJ/mol
→ CP(C)CC(=O)F.N: activation energy 122 kJ/mol, ΔE = 30 kJ/mol
→ CP(C)C.NC(=O)F: activation energy 295 kJ/mol, ΔE = 4 kJ/mol
# CC(C)[C@@H]1O[C@@]1(C)O
→ CC(=O)C(O)C(C)C: activation energy 152 kJ/mol, ΔE = -81 kJ/mol
→ CC(C)C(C)(O)C=O: activation energy 192 kJ/mol, ΔE = -56 kJ/mol
→ C=C(O)C(O)C(C)C: activation energy 222 kJ/mol, ΔE = -26 kJ/mol
→ CC(C)=CC(C)(O)O: activation energy 262 kJ/mol, ΔE = -48 kJ/mol
→ CC(=O)OCC(C)C: activation energy 281 kJ/mol, ΔE = -117 kJ/mol
→ C=C1OC1C(C)C.O: activation energy 330 kJ/mol, ΔE = 117 kJ/mol
# CC(C)CC(N)=O.F
→ CC(C)CC(N)(O)F: activation energy 113 kJ/mol, ΔE = 12 kJ/mol
→ CC(C)CC(=O)F.N: activation energy 129 kJ/mol, ΔE = 23 kJ/mol
→ CC(C)C.NC(=O)F: activation energy 313 kJ/mol, ΔE = 3 kJ/mol
# N.NC(=O)CCCO
→ NC(N)(O)CCCO: activation energy 195 kJ/mol, ΔE = 19 kJ/mol
→ CCCO.NC(N)=O: activation energy 317 kJ/mol, ΔE = -7 kJ/mol
# C=P.CC(N)=O
→ C=C(N)OPC: activation energy 115 kJ/mol, ΔE = -41 kJ/mol
→ CPOC(C)=N: activation energy 136 kJ/mol, ΔE = -94 kJ/mol
→ CPNC(C)=O: activation energy 159 kJ/mol, ΔE = -140 kJ/mol
→ C=POC(C)N: activation energy 167 kJ/mol, ΔE = -51 kJ/mol
# CC(=O)NC(N)=O.O
→ CC(O)(O)NC(N)=O: activation energy 195 kJ/mol, ΔE = 11 kJ/mol
# NC1([SiH3])C(O)=C1S
→ N/C([SiH3])=C(\O)[C]S: activation energy 21 kJ/mol, ΔE = -46 kJ/mol
→ N/C([SiH3])=C(\S)[C]O: activation energy 38 kJ/mol, ΔE = -54 kJ/mol
→ N/C([SiH3])=C(/S)[C]O: activation energy 92 kJ/mol, ΔE = -30 kJ/mol
→ N.OC1=C([SiH3])C1=S: activation energy 92 kJ/mol, ΔE = -34 kJ/mol
→ NC1=C(O)C1=S.[SiH4]: activation energy 203 kJ/mol, ΔE = 10 kJ/mol
→ NC1=C(S)C1=O.[SiH4]: activation energy 222 kJ/mol, ΔE = -8 kJ/mol
# C=CNC(C)=O.CN
→ C=CNC(C)(O)NC: activation energy 165 kJ/mol, ΔE = 10 kJ/mol
→ C=CN.CNC(C)=O: activation energy 199 kJ/mol, ΔE = -9 kJ/mol